Calculated barriers (gas phase, no zero-point energy; relative to separate molecules; closed-shell steps only)

From C=C(Cl)C(=O)O.CC(F)CN
→ C[C@@H](F)CNC[C@H](Cl)C(=O)O: Ea = 148 ± 3 kJ/mol  (addition)
→ C=C(Cl)C(O)(O)NCC(C)F: Ea = 149 ± 3 kJ/mol  (addition)
→ C=C(Cl)C(=O)NCC(C)F.O: Ea = 192 ± 3 kJ/mol
→ C[C@@H](F)CN[C@@](C)(Cl)C(=O)O: Ea = 216 ± 3 kJ/mol  (addition)
→ C=CCl.CC(F)CNC(=O)O: Ea = 243 ± 3 kJ/mol
→ C[C@@](F)(CN)C[C@H](Cl)C(=O)O: Ea = 340 ± 3 kJ/mol  (addition)
→ C=C(Cl)C(O)(O)CC(F)CN: Ea = 360 ± 3 kJ/mol  (addition)
→ C=C(Cl)C(O)(O)C(C)(F)CN: Ea = 373 ± 3 kJ/mol  (addition)


From CC1([SiH3])C=C1.N#COCN
→ CC1([SiH2]/N=C/OCN)C=C1: Ea = 178 ± 3 kJ/mol  (addition)
→ CC1=CC1/N=C(\[SiH3])OCN: Ea = 187 ± 3 kJ/mol


From CC(CCN)C(O)O
→ CC(C=O)CCN.O: Ea = 216 ± 2 kJ/mol  (loss of water)
→ C=CC(C)C(O)O.N: Ea = 289 ± 2 kJ/mol  (loss of ammonia)
→ C/C(=C/O)CCN.O: Ea = 320 ± 2 kJ/mol  (loss of water)
→ C/C(=C\O)CCN.O: Ea = 320 ± 2 kJ/mol  (loss of water)
→ CCCCN.O=CO: Ea = 364 ± 2 kJ/mol  (loss of formic acid)
→ C=C(C)C(O)O.CN: Ea = 375 ± 9 kJ/mol  (loss of methylamine)


From NSC1(O)CC1
→ NS.O=C1CC1: Ea = 238 ± 2 kJ/mol
→ CCC(=O)SN: Ea = 245 ± 9 kJ/mol
→ OC1=CC1.[NH3+][S-]: Ea = 278 ± 2 kJ/mol
→ N[S-].[OH+]=C1CC1: Ea = 282 ± 9 kJ/mol  (dissociation)
→ NSC1=CC1.O: Ea = 340 ± 2 kJ/mol  (loss of water)


From C=C(S)C1=CC1.ClC1C=CC=C1
→ S[C@@]1(C2=CC2)C[C@@H]2C=C[C@H]1[C@@H]2Cl: Ea = 80 ± 4 kJ/mol  ([4+2] cycloaddition)
→ SC1=C2C[C@@H]2[C@H]2C=C[C@@H](Cl)[C@H]2C1: Ea = 82 ± 4 kJ/mol  ([4+2] cycloaddition)


From C/C(=N/C(F)=S)C1C=NO1
→ CC(/N=C(/F)S)=C1/C=NO1: Ea = 110 ± 3 kJ/mol  ([1,5] hydrogen shift)
→ CC1=NC(F)=[S+]C1/C=N\[O-]: Ea = 138 ± 3 kJ/mol
→ CC(/C=C\N=O)=N/C(F)=S: Ea = 154 ± 3 kJ/mol  (ring opening)
→ C#N.C/C(C=O)=N/C(F)=S: Ea = 156 ± 9 kJ/mol  (retro-[2+2] cycloaddition)
→ C/C(N=C=S)=C1/C=NO1.F: Ea = 186 ± 3 kJ/mol  (loss of hydrogen fluoride)


From C=CC(N)[O-]
→ [CH2-]C(N)C=O: Ea = 118 ± 1 kJ/mol  ([1,2] shift of a group)
→ C=C.N=C[O-]: Ea = 127 ± 2 kJ/mol  (loss of ethylene)
→ C=CC(=N)[O-].[H][H]: Ea = 142 ± 2 kJ/mol  (loss of hydrogen)
→ C=[C-]C(N)O: Ea = 167 ± 2 kJ/mol  ([1,3] hydrogen shift)


From C/C(=C/C=O)CCN
→ CC(/C=C\O)=C/CN: Ea = 133 ± 2 kJ/mol  ([1,5] hydrogen shift)
→ C=C(C)CC=O.C=N: Ea = 199 ± 2 kJ/mol
→ C=C(C)/C=C\OCN: Ea = 231 ± 2 kJ/mol  ([1,5] shift of a group)
→ C[C@@]1(/C=C\O)C[C@@H]1N: Ea = 240 ± 9 kJ/mol
→ C=C(/C=C\O)CCN: Ea = 264 ± 2 kJ/mol  ([1,5] hydrogen shift)
→ C[C@@H]1C=CO[C@@H]1CN: Ea = 275 ± 2 kJ/mol